Isomers, calculated energies in kcal/mol (electronic energies, gas phase; best shapes found; from a machine-learned potential)

O=N[C@@H]1C(=S)CC[C@@H]1S  0.0
O=NCCC1CC(=S)S1  2.8 ± 0.6
ON1CCC(C=C=S)S1  5.7 ± 0.6
O=NCCC(S)C=C=S  19.5 ± 0.6
O=NCCC([S-])CC#[S+]  57.7 ± 2.1